[R]CN=C=O with hydrogen cyanide (addition): calculated barriers against R (electronic energies, gas phase; relative to separate molecules; lowest routes found; ±0.6 kcal/mol)

R = silyl: C#N.O=C=NC[SiH3] → N=CC(=O)/N=C\[SiH3]

R,barrier relative to R = H / kcal/mol,reaction energy / kcal/mol
isopropenyl,-4.0,1.7
silyl,-3.3,6.6
2-furyl,-2.9,1.4
4-chlorophenyl,-2.5,3.5
chloro,-1.9,2.7
ethynyl,-1.8,4.1
ethyl,-1.7,4.7
oxiranyl,-1.5,5.9
2-hydroxyethyl,-1.4,2.9
methoxycarbonyl,-1.0,8.7
formyl,-0.8,9.3
allyl,-0.5,6.1
2-oxopropyl,-0.4,6.2
carboxy,-0.3,9.4
H,0.0,8.4
chloromethyl,0.2,7.9
trifluoromethyl,1.2,12.4
difluoromethyl,1.6,11.1
(R = H: 45.9 kcal/mol)